Calculated reactions, lowest barriers found (gas phase, no zero-point energy; products apart; from a machine-learned potential, ±0.5 kcal/mol)

reaction, barrier, reaction energy (kcal/mol)
NC(O)C=C=C=O -> N.O=C=C=CC=O | 40.7 | 13.5
NC(O)C=C=C=O -> C#CC=O.NC=O | 48.5 | 5.2
NC(O)C=C=C=O -> N=CC(O)C=C=O | 49.9 | -14.3
NC(O)C=C=C=O -> C#CC=O.N=CO | 56.9 | 16.0
NC(O)C=C=C=O -> N=CC=C=C=O.O | 57.4 | 11.8
NC(O)C=C=C=O -> NC1C=C=C(O)O1 | 68.5 | 13.0
NC(O)C=C=C=O -> NC1C=CC(=O)O1 | 75.3 | -48.2